C=C(C)/C=C/C with 8 partners: lowest computed barriers found (gas phase, no zero-point energy; relative to separate molecules; closed-shell steps only; machine-learned potential)

formonitrile oxide: C/C=C/C1(C)CC=NO1, barrier 12.3 ± 0.6 kcal/mol, ΔE -43.1 ± 0.6 kcal/mol
hydrogen bromide: CC(C)=CC(C)Br, barrier 14.8 ± 0.5 kcal/mol, ΔE -18.8 ± 0.5 kcal/mol
furan: C=C(C)[C@H]1[C@H](C)[C@H]2C=C[C@@H]1O2, barrier 25.9 ± 0.5 kcal/mol, ΔE -7.3 ± 0.4 kcal/mol
boron trifluoride: C/C=C/C(C)(F)CB(F)F, barrier 29.3 ± 0.7 kcal/mol, ΔE 19.2 ± 0.7 kcal/mol
vinyl alcohol: C/C=C/C(C)(C)CC=O, barrier 30.3 ± 0.4 kcal/mol, ΔE -27.2 ± 0.4 kcal/mol
methanol: CC(C)=CC(C)CO, barrier 52.8 ± 2.0 kcal/mol, ΔE -23.8 ± 0.3 kcal/mol
trimethylamine: C/C=C/C(C)(C)CN(C)C, barrier 71.6 ± 2.1 kcal/mol, ΔE -18.0 ± 0.7 kcal/mol
dimethylamine: C[C@H]1[C@H](N(C)C)C1(C)C, barrier 72.9 ± 0.8 kcal/mol, ΔE -11.5 ± 0.6 kcal/mol